Calculated reactions (electronic energies, gas phase; products apart; ±0.8 kcal/mol)

reactant: C=C(C)[NH:1][C:2](=O)[NH:3][N+](=O)[O-:4]
product: C=C(C)[N:1]=[C:2]=O.[O-][N+](=[NH:3])[OH:4]
bonds: broken N1–H5, C2–N3; formed O4–H5
reaction energy: 25 kcal/mol
barrier: 32 kcal/mol

reactant: C=C(C)NC(=O)[NH:1][N+](=O)[O-:2]
product: C=C(C)NC(=O)/[N:1]=[N+](\[O-])[OH:2]
bonds: broken N1–H3; formed O2–H3
reaction energy: 13 kcal/mol
barrier: 42 kcal/mol

reactant: C=C(C)N[C:1](=O)[NH:2][N+](=O)[O-:3]
product: C=C(C)N[C:1](=O)[O:3][N+]([O-])=[NH:2]
bonds: broken C1–N2; formed C1–O3
reaction energy: 13 kcal/mol
barrier: 44 kcal/mol

reactant: C=C(C)NC(=[O:1])[NH:2][N+:3](=O)[O-]
product: C=C(C)NC([O:1][N+:3](=O)[O-])=[NH:2]
bonds: broken N2–N3; formed O1–N3
reaction energy: 34 kcal/mol
barrier: 53 kcal/mol

reactant: C=C(C)[NH:1][C:2](=O)[NH:3][N+](=O)[O-]
product: C=C(C)[N:1]=[C:2]=O.O=[N+]([O-])[NH2:3]
bonds: broken N1–H4, C2–N3; formed N3–H4
reaction energy: 16 kcal/mol
barrier: 55 kcal/mol

* * *

reactant: COc1ccc([NH:1]C(=O)[NH:2]CCO)cc1
product: COc1ccc([NH2+:1]/C([O-])=[N:2]/CCO)cc1
bonds: broken N2–H3; formed N1–H3
reaction energy: 33 kcal/mol
barrier: 50 kcal/mol

reactant: COc1ccc([NH:1]C(=O)NCCO)[cH:2]c1
product: COC1=C[CH2:2]/C(=[N:1]\C(=O)NCCO)C=C1
bonds: broken N1–H3; formed C2–H3
reaction energy: 24 kcal/mol
barrier: 80 kcal/mol

* * *

reactant: CS([NH:1]C(=O)NC(C)(C)C)=[O:2]
product: C[S+](/[N:1]=C(\[O-])NC(C)(C)C)[OH:2]
bonds: broken N1–H3; formed O2–H3
reaction energy: 12 kcal/mol
barrier: 35 kcal/mol

reactant: CS(=O)[NH:1]C(NC(C)(C)C)=[O:2]
product: CS(=O)/[N:1]=C(\NC(C)(C)C)[OH:2]
bonds: broken N1–H3; formed O2–H3
reaction energy: 5 kcal/mol
barrier: 38 kcal/mol

reactant: CS(=O)[NH:1]C(=O)[NH:2]C(C)(C)C
product: CS(=O)/[N:1]=C(\[O-])[NH2+:2]C(C)(C)C
bonds: broken N1–H3; formed N2–H3
reaction energy: 22 kcal/mol
barrier: 43 kcal/mol

reactant: CS(=O)[NH:1][C:2](=O)[NH:3]C(C)(C)C
product: CC(C)(C)[N:3]=[C:2]=O.CS(=O)[NH2:1]
bonds: broken N1–C2, N3–H4; formed N1–H4
reaction energy: 16 kcal/mol
barrier: 51 kcal/mol

reactant: CC(C)(C)NC(=O)NS([CH3:1])=[O:2]
product: CC(C)(C)NC(=O)N[S+]([CH2-:1])[OH:2]
bonds: broken C1–H3; formed O2–H3
reaction energy: 30 kcal/mol
barrier: 56 kcal/mol

reactant: CC(C)(C)NC(=O)[NH:1][S:2](=O)[CH3:3]
product: CC(C)(C)NC(=O)[NH2:1].O=[S:2]=[CH2:3]
bonds: broken N1–S2, C3–H4; formed N1–H4
reaction energy: 12 kcal/mol
barrier: 61 kcal/mol

* * *

reactant: N#CC[NH:1]C(=O)[NH:2]c1ccc(Cl)cc1
product: N#CC[NH2+:1]/C([O-])=[N:2]/c1ccc(Cl)cc1
bonds: broken N2–H3; formed N1–H3
reaction energy: 31 kcal/mol
barrier: 47 kcal/mol

reactant: N#CC[NH:1]C(=O)[NH:2]c1ccc(Cl)cc1
product: N#CC/[N:1]=C(\[O-])[NH2+:2]c1ccc(Cl)cc1
bonds: broken N1–H3; formed N2–H3
reaction energy: 32 kcal/mol
barrier: 49 kcal/mol

reactant: N#C[CH2:4][NH:1][C:2](Nc1ccc(Cl)cc1)=[O:3]
product: Clc1ccc(N[C:2][OH:3])cc1.N#C[CH:4]=[NH:1]
bonds: broken N1–C2, C4–H5; formed O3–H5
reaction energy: 68 kcal/mol
barrier: 84 kcal/mol

* * *

reactant: CCNC([NH:1]CC)=[O:2]
product: CCN/C(=[N:1]\CC)[OH:2]
bonds: broken N1–H3; formed O2–H3
reaction energy: 17 kcal/mol
barrier: 48 kcal/mol

reactant: CCNC(=[O:1])[NH:2][CH2:3][CH3:4]
product: CCNC([OH:1])=[NH:2].[CH2:3]=[CH2:4]
bonds: broken N2–C3, C4–H5; formed O1–H5
reaction energy: 36 kcal/mol
barrier: 64 kcal/mol

reactant: CCNC(=O)[NH:1][CH2:2][CH3:3]
product: CCNC(=O)[NH2:1].[CH2:2]=[CH2:3]
bonds: broken N1–C2, C3–H4; formed N1–H4
reaction energy: 21 kcal/mol
barrier: 86 kcal/mol

reactant: CCN[C:1](NC[CH3:3])=[O:2]
product: CCN[C:1]1([OH:2])NC[CH2:3]1
bonds: broken C3–H4; formed C1–C3, O2–H4
reaction energy: 36 kcal/mol
barrier: 89 kcal/mol

reactant: CCN[C:1](=[O:2])[NH:3][CH2:4]C
product: CCN[C:1][OH:2].C[CH:4]=[NH:3]
bonds: broken C1–N3, C4–H5; formed O2–H5
reaction energy: 66 kcal/mol
barrier: 94 kcal/mol